Easiest reactions found, calculated (gas phase, electronic energies; products apart; closed-shell steps only; from a machine-learned potential, ±0.6 kcal/mol)

CC/C([SiH3])=C/NN
  CCC([SiH3])/C=N/N   Ea = 55 kcal/mol; energy change -7 kcal/mol  ([1,3] hydrogen shift)
  CCC(=[SiH2])C=N.N   Ea = 63 kcal/mol; energy change 5 kcal/mol  (loss of ammonia)

* * *

CSC(=C=O)C(Cl)Cl
  CS/C(=C\Cl)C(=O)Cl   Ea = 29 kcal/mol; energy change -11 kcal/mol  ([1,3] shift of a group)
  CSC(C=O)=C(Cl)Cl   Ea = 67 kcal/mol; energy change 2 kcal/mol  ([1,3] hydrogen shift)
  C=S.OC#CC(Cl)Cl   Ea = 70 kcal/mol; energy change 62 kcal/mol

* * *

CC1=C(C)OC(O)SC1
  C=C(C)C(C)=O.OC=S   Ea = 33 kcal/mol; energy change 11 kcal/mol  (retro-[4+2] cycloaddition)
  C/C(O)=C(\C)CSC=O   Ea = 34 kcal/mol; energy change -6 kcal/mol
  CC(=O)C(C)CSC=O   Ea = 35 kcal/mol; energy change -13 kcal/mol
  C/C(CS)=C(\C)OC=O   Ea = 46 kcal/mol; energy change -3 kcal/mol